Computed reactant, transition state and product (gas phase, no zero-point energy; from a machine-learned potential, ±0.6 kcal/mol)

C#CC(C)(C)CSNC → CNSCC=C=C(C)C ([1,3] shift of a group)

Start (Å)
C -1.14 -3.37 0.54
C -1.07 -2.16 0.46
C -0.95 -0.70 0.39
C -1.24 -0.24 -1.05
C -1.96 -0.06 1.35
C 0.49 -0.36 0.81
S 0.93 1.39 0.78
N 1.50 1.55 -0.82
C 2.94 1.78 -0.94
H -1.21 -4.42 0.61
H -0.51 -0.65 -1.74
H -2.24 -0.57 -1.35
H -1.20 0.85 -1.10
H -2.98 -0.32 1.06
H -1.85 1.02 1.33
H -1.80 -0.42 2.37
H 0.65 -0.69 1.83
H 1.20 -0.87 0.17
H 0.97 2.27 -1.29
H 3.29 2.65 -0.38
H 3.46 0.90 -0.57
H 3.19 1.90 -1.99

Saddle point (Å), 71.4 kcal/mol above the start
C -0.21 -2.54 0.79
C -1.18 -1.86 0.45
C -2.06 -0.86 0.10
C -2.24 -0.49 -1.34
C -3.01 -0.28 1.10
C 0.79 0.10 0.84
S 1.99 1.28 1.10
N 2.56 1.52 -0.49
C 4.01 1.38 -0.64
H 0.41 -3.36 1.04
H -1.44 -0.89 -1.96
H -3.19 -0.87 -1.72
H -2.26 0.60 -1.45
H -4.03 -0.62 0.90
H -3.02 0.81 1.03
H -2.75 -0.56 2.11
H 0.12 -0.10 1.65
H 0.61 -0.24 -0.16
H 2.25 2.44 -0.80
H 4.58 2.06 0.01
H 4.29 0.36 -0.40
H 4.27 1.59 -1.67

Product (Å), -4.0 kcal/mol from the start
C 0.26 -0.30 1.63
C -0.68 -0.51 0.74
C -1.61 -0.68 -0.17
C -1.27 -0.77 -1.63
C -3.06 -0.82 0.20
C 0.74 1.07 2.00
S 2.42 1.39 1.41
N 2.15 1.30 -0.27
C 2.74 0.15 -0.94
H 0.77 -1.14 2.08
H -0.21 -0.64 -1.80
H -1.58 -1.74 -2.04
H -1.81 -0.00 -2.19
H -3.45 -1.78 -0.14
H -3.65 -0.04 -0.29
H -3.22 -0.74 1.27
H 0.81 1.18 3.08
H 0.08 1.84 1.60
H 2.44 2.17 -0.69
H 3.82 0.06 -0.79
H 2.26 -0.75 -0.57
H 2.54 0.23 -2.01

Bond lengths, start to saddle to product (Å; atoms in order): C3-C6 1.54, 3.09, 3.65; C1-C6 3.43, 2.82, 1.50


N#CC1=NC1OP[SiH3] → N#C/C(C=O)=N/P[SiH3]

Start (Å)
N 2.37 1.38 -2.29
C 2.14 0.88 -1.28
C 1.86 0.18 -0.08
N 1.82 0.38 1.17
C 1.40 -0.97 0.65
O 0.07 -1.34 0.69
P -1.04 -0.32 1.44
Si -2.02 0.58 -0.39
H 2.05 -1.80 0.86
H -2.02 -1.33 1.58
H -1.03 1.48 -1.02
H -3.18 1.36 0.07
H -2.44 -0.45 -1.36

Saddle point (Å), 23.4 kcal/mol above the start
N 2.39 0.54 -2.59
C 1.98 0.36 -1.52
C 1.45 0.08 -0.19
N 1.42 0.84 0.82
C 1.07 -1.26 0.24
O 0.05 -1.51 0.99
P -0.89 -0.26 1.71
Si -1.68 0.94 -0.04
H 1.76 -2.09 0.15
H -2.01 -1.13 1.71
H -0.98 2.23 -0.14
H -3.12 1.14 0.21
H -1.47 0.14 -1.27

Product (Å), -31.0 kcal/mol from the start
N 3.24 -0.12 -1.95
C 2.37 -0.29 -1.21
C 1.29 -0.60 -0.30
N 0.56 0.35 0.15
C 1.14 -2.05 0.06
O 0.37 -2.41 0.92
P -0.67 0.33 1.30
Si -1.96 1.86 0.27
H 1.79 -2.75 -0.48
H -1.42 -0.84 1.09
H -1.27 3.15 0.36
H -3.24 1.90 1.01
H -2.21 1.50 -1.14

Changing bonds at start, saddle and product (Å; atoms numbered as listed): N4-C5 1.51, 2.20, 2.47; O6-P7 1.69, 1.72, 2.96; N4-P7 2.97, 2.71, 1.69


CC(CBr)OP → CC(Br)COP

Start (Å)
C 1.00 0.97 -1.01
C 0.13 -0.08 -0.38
C 0.87 -1.00 0.57
Br 2.12 -2.14 -0.39
O -0.87 0.61 0.40
P -2.29 -0.19 0.64
H 1.45 1.60 -0.24
H 1.79 0.51 -1.59
H 0.40 1.61 -1.66
H -0.36 -0.69 -1.15
H 1.45 -0.44 1.29
H 0.19 -1.68 1.07
H -2.43 0.03 2.03
H -3.17 0.86 0.31

Saddle point (Å), 56.0 kcal/mol above the start
C 1.06 0.89 -1.16
C 0.38 -0.28 -0.56
C 0.59 -0.73 0.76
Br 2.21 -2.02 -0.55
O -0.78 0.52 0.73
P -2.26 -0.20 0.81
H 1.75 1.34 -0.46
H 1.59 0.58 -2.05
H 0.30 1.63 -1.45
H -0.31 -0.86 -1.17
H 1.30 -0.22 1.39
H 0.09 -1.61 1.12
H -2.58 0.08 2.16
H -3.05 0.87 0.32

Product (Å), 0.8 kcal/mol from the start
C 1.05 0.83 -1.13
C 0.66 -0.53 -0.61
C 0.36 -0.55 0.88
Br 2.11 -1.80 -0.91
O -0.71 0.34 1.18
P -2.23 -0.25 0.91
H 1.94 1.20 -0.61
H 1.25 0.80 -2.19
H 0.23 1.53 -0.94
H -0.18 -0.95 -1.16
H 1.23 -0.19 1.44
H 0.12 -1.57 1.20
H -2.88 0.47 1.93
H -2.67 0.65 -0.09

Changing bonds at start, saddle and product (Å; atoms numbered as listed): C2-O5 1.44, 1.91, 2.42; C3-Br4 1.94, 2.45, 2.80; C2-Br4 2.87, 2.53, 1.95; C3-O5 2.38, 1.85, 1.43